Calculated reactions and barriers (electronic energies, gas phase; products apart; closed-shell steps only; machine-learned potential)

C=C[CH:3](C#[C:4]C)[NH:2]/C=[CH:1]\C#N → C=C[CH:3]=C=[C:4](C)[CH:1](C#N)C=[NH:2] ([3,3] sigmatropic shift): broken N2-C3; formed C1-C4; ΔE -1.4 ± 0.8 kcal/mol; activation energy 39.3 ± 0.8 kcal/mol

C=CC(C#CC)[NH:1]/C=C\C#[N:2] → C=CC(C#CC)/[N:1]=C/C=C=[NH:2] ([1,5] hydrogen shift): broken N1-H3; formed N2-H3; ΔE 24.4 ± 0.8 kcal/mol; activation energy 52.5 ± 0.8 kcal/mol

C=C[CH:3](C#CC)[NH:2]/[CH:1]=C\C#N → C=C[C:3](C#CC)=[NH:2].N#CC=[CH2:1] (fragmentation): broken C1-N2, C3-H4; formed C1-H4; ΔE 16.2 ± 0.8 kcal/mol; activation energy 65.8 ± 0.8 kcal/mol

C=CC([NH:1]/C=C\C#N)[C:2]#[C:3]C → C=CC1[N:1](/C=C\C#N)/[C:2]1=[CH:3]/C (rearrangement): broken N1-H4; formed N1-C2, C3-H4; ΔE 10.2 ± 0.8 kcal/mol; activation energy 79.5 ± 0.8 kcal/mol


C=CC([NH:1]/C=C/C(C)=O)[NH2:2] → C=CC(/[N:1]=C\C=C(/C)[O-])[NH3+:2] ([1,3] hydrogen shift): broken N1-H3; formed N2-H3; ΔE 33.8 ± 0.7 kcal/mol; activation energy 47.9 ± 0.7 kcal/mol

C=C[CH:2]([NH:1]/C=C/C(C)=O)[NH2:3] → C=C/[CH:2]=[N:1]/C=C/C(C)=O.[NH3:3] (loss of ammonia): broken N1-H4, C2-N3; formed N3-H4; ΔE 12.5 ± 0.7 kcal/mol; activation energy 50.4 ± 0.7 kcal/mol

C=CC(N)[NH:2]/C=[CH:1]/C(C)=O → C=CC(N)/[N:2]=C/[CH2:1]C(C)=O ([1,3] hydrogen shift): broken N2-H3; formed C1-H3; ΔE 4.1 ± 0.7 kcal/mol; activation energy 63.0 ± 0.7 kcal/mol


C=C[NH:1][CH:2](C=C)[O:3]C(C)=[O:4] → C=C/[N:1]=[CH:2]\C=C.CC(=[O:3])[OH:4] (loss of acetic acid): broken N1-H5, C2-O3; formed O4-H5; ΔE 12.9 ± 0.7 kcal/mol; activation energy 28.0 ± 0.7 kcal/mol

C=CN[CH:1](C=[CH2:2])[O:3]C(C)=[O:4] → C=CN/[CH:1]=C/[CH2:2][O:4]C(C)=[O:3] ([3,3] sigmatropic shift): broken C1-O3; formed C2-O4; ΔE -1.2 ± 0.7 kcal/mol; activation energy 31.2 ± 0.7 kcal/mol

CC(=O)O[CH:3](C=[CH2:4])[NH:2]C=[CH2:1] → CC(=O)O/[CH:3]=C\[CH2:4][CH2:1]C=[NH:2] ([3,3] sigmatropic shift): broken N2-C3; formed C1-C4; ΔE -3.8 ± 0.7 kcal/mol; activation energy 48.5 ± 0.8 kcal/mol

C=CC(N[CH:2]=[CH2:1])OC([CH3:3])=[O:4] → C=CC1N[CH2:2][CH2:1][O:4]C(=[CH2:3])O1 (rearrangement): broken C3-H5; formed C1-O4, C2-H5; ΔE 23.5 ± 0.7 kcal/mol; activation energy 73.1 ± 0.7 kcal/mol


N#Cc1ccc([C@H](N/[CH:1]=C\[C@H:4]2CO2)[CH:2]=[CH2:3])cc1 → N#Cc1ccc([C@@H]2N[C@@H:1](/C=[C:4]3/CO3)[CH2:3][CH2:2]2)cc1 (rearrangement): broken C4-H5; formed C1-C3, C2-H5; ΔE -6.8 ± 1.2 kcal/mol; activation energy 64.1 ± 1.2 kcal/mol


COC[CH:3](C=[CH2:4])[NH:2]/C=[CH:1]/C → COC/[CH:3]=C/[CH2:4][CH:1](C)C=[NH:2] ([3,3] sigmatropic shift): broken N2-C3; formed C1-C4; ΔE -5.6 ± 0.7 kcal/mol; activation energy 33.8 ± 0.7 kcal/mol

C=CC(COC)[NH:2]/C=[CH:1]/C → C=CC(COC)/[N:2]=C/[CH2:1]C ([1,3] hydrogen shift): broken N2-H3; formed C1-H3; ΔE -1.6 ± 0.7 kcal/mol; activation energy 68.1 ± 0.7 kcal/mol

C=CC(CO[CH3:3])N/[CH:2]=[CH:1]/C → C=C[C@@H]1CO[CH2:3][C@H:1](C)[CH2:2]N1 (rearrangement): broken C3-H4; formed C1-C3, C2-H4; ΔE -11.9 ± 0.7 kcal/mol; activation energy 106.7 ± 0.7 kcal/mol


C=C(C)[CH:3](C=[CH2:4])[NH:2]C=[CH2:1] → C=C(C)/[CH:3]=C/[CH2:4][CH2:1]C=[NH:2] ([3,3] sigmatropic shift): broken N2-C3; formed C1-C4; ΔE -11.8 ± 0.6 kcal/mol; activation energy 41.0 ± 0.7 kcal/mol

C=CC(N[CH:2]=[CH2:1])C([CH3:3])=[CH2:4] → C=C[C@H]1N[C@H:2]([CH3:1])[CH2:4]C1=[CH2:3] (rearrangement): broken C3-H5; formed C1-H5, C2-C4; ΔE -14.0 ± 0.6 kcal/mol; activation energy 55.2 ± 0.7 kcal/mol

C=C(C)[CH:3]([NH:2]C=[CH2:1])[CH:4]=C → C([CH3:1])=[NH:2].C=C(C)[CH:3]=[C:4]=C (fragmentation): broken N2-C3, C4-H5; formed C1-H5; ΔE 22.2 ± 0.6 kcal/mol; activation energy 60.5 ± 0.6 kcal/mol

C=C(C)[CH:3](C=[CH2:4])[NH:2][CH:1]=C → C=C(C)/[CH:3]=C/[CH3:4].C=[C:1]=[NH:2] (fragmentation): broken C1-H5, N2-C3; formed C4-H5; ΔE 15.8 ± 0.6 kcal/mol; activation energy 60.7 ± 0.6 kcal/mol

C=CC([NH:1]C=C)[C:2](C)=[CH2:3] → C=CC1[N:1](C=C)[C:2]1(C)[CH3:3] (rearrangement): broken N1-H4; formed N1-C2, C3-H4; ΔE 7.3 ± 0.6 kcal/mol; activation energy 68.1 ± 0.6 kcal/mol

C=C(C)C([NH:2]C=[CH2:1])[CH:3]=[CH2:4] → C=C(C)[C@@H]1[N:2]=C[CH2:1][C@@H:3]1[CH3:4] (rearrangement): broken N2-H5; formed C1-C3, C4-H5; ΔE -24.0 ± 0.6 kcal/mol; activation energy 72.6 ± 0.7 kcal/mol


C=CC(C1CC1)[NH:2]/C=[CH:1]/SC → C=CC(C1CC1)/[N:2]=C/[CH2:1]SC ([1,3] hydrogen shift): broken N2-H3; formed C1-H3; ΔE -2.2 ± 0.8 kcal/mol; activation energy 63.5 ± 0.8 kcal/mol

CS/C=C/N[CH:1](C=[CH2:2])[CH:3]1C[CH2:4]1 → C1[CH:3]=[CH:4]1.CS/C=C/N/[CH:1]=C\[CH3:2] (fragmentation): broken C1-C3, C4-H5; formed C2-H5; ΔE 47.3 ± 0.8 kcal/mol; activation energy 73.7 ± 0.8 kcal/mol


N#CC[CH:3](C=[CH2:4])[NH:2]C=[CH2:1] → N#CC/[CH:3]=C/[CH2:4][CH2:1]C=[NH:2] ([3,3] sigmatropic shift): broken N2-C3; formed C1-C4; ΔE -6.4 ± 0.6 kcal/mol; activation energy 35.8 ± 0.6 kcal/mol

C=C[CH:3]([NH:2]C=[CH2:1])[CH2:4]C#N → C([CH3:1])=[NH:2].C=C/[CH:3]=[CH:4]/C#N (fragmentation): broken N2-C3, C4-H5; formed C1-H5; ΔE 10.9 ± 0.6 kcal/mol; activation energy 48.3 ± 0.7 kcal/mol

N#CCC([NH:2]C=[CH2:1])[CH:3]=[CH2:4] → N#CC[C@@H]1[N:2]=C[CH2:1][C@@H:3]1[CH3:4] (rearrangement): broken N2-H5; formed C1-C3, C4-H5; ΔE -25.0 ± 0.6 kcal/mol; activation energy 73.6 ± 0.7 kcal/mol

C=C[CH:2](CC#N)NC=[CH2:1] → C=C[C-:2](CC#N)/[NH+]=C/[CH3:1] ([1,4] hydrogen shift): broken C2-H3; formed C1-H3; ΔE 20.1 ± 0.6 kcal/mol; activation energy 77.8 ± 0.6 kcal/mol

C=CNC([CH:1]=[CH2:2])[CH2:3]C#N → C=CN[C@H]1[C@@H:1]([CH3:2])[C@@H:3]1C#N (rearrangement): broken C3-H4; formed C1-C3, C2-H4; ΔE 2.6 ± 0.6 kcal/mol; activation energy 80.3 ± 2.1 kcal/mol

C=[CH:1]NC(CC#N)[CH:2]=[CH2:3] → C=[C:1]1NC(CC#N)[CH2:2][CH2:3]1 (rearrangement): broken C1-H4; formed C1-C3, C2-H4; ΔE -22.2 ± 0.6 kcal/mol; activation energy 107.8 ± 0.6 kcal/mol


C([CH2:3][NH:2]/C=[CH:1]/C1CO1)=[CH2:4] → C([C@@H:1]([C@H]1CO1)[CH2:4]C=[CH2:3])=[NH:2] ([3,3] sigmatropic shift): broken N2-C3; formed C1-C4; ΔE -6.9 ± 0.6 kcal/mol; activation energy 37.0 ± 0.6 kcal/mol

C=CCN/[CH:1]=C/[CH:2]1[CH2:3][O:4]1 → C=CCN[CH2:1]/C=[CH:2]\[CH:3]=[O:4] (rearrangement): broken C2-O4, C3-H5; formed C1-H5; ΔE -16.8 ± 0.6 kcal/mol; activation energy 42.3 ± 0.6 kcal/mol

C=CCN/C=C/[CH:1]1[CH2:2][O:3]1 → C=CCN/C=C/[CH2:1][CH:2]=[O:3] (rearrangement): broken C1-O3, C2-H4; formed C1-H4; ΔE -20.1 ± 0.6 kcal/mol; activation energy 42.8 ± 0.6 kcal/mol

C=CC[NH:1]/C=C/[CH:2]1C[O:3]1 → C=CC/[N:1]=C/C=[CH:2]/C[OH:3] (rearrangement): broken N1-H4, C2-O3; formed O3-H4; ΔE -16.0 ± 0.6 kcal/mol; activation energy 51.0 ± 0.6 kcal/mol

C=CC[NH:2]/C=[CH:1]/C1CO1 → C=CC/[N:2]=C/[CH2:1]C1CO1 ([1,3] hydrogen shift): broken N2-H3; formed C1-H3; ΔE -2.3 ± 0.6 kcal/mol; activation energy 63.4 ± 0.6 kcal/mol


N#C[CH:3](C=[CH2:4])[NH:2]/C=[CH:1]/C(F)F → N#C/[CH:3]=C/[CH2:4][CH:1](C=[NH:2])C(F)F ([3,3] sigmatropic shift): broken N2-C3; formed C1-C4; ΔE -8.8 ± 0.8 kcal/mol; activation energy 36.3 ± 0.8 kcal/mol

N#CC([NH:2]/C=[CH:1]/C(F)F)[CH:3]=[CH2:4] → N#C[C@H]1[N:2]=C[C@H:1](C(F)F)[CH2:4][CH2:3]1 (rearrangement): broken N2-H5; formed C1-C4, C3-H5; ΔE -22.5 ± 0.8 kcal/mol; activation energy 70.8 ± 0.8 kcal/mol

C=CC([NH:1]/C=C/C(F)F)[C:2]#[N:3] → C=CC1[N:1](/C=C/C(F)F)[C:2]1=[NH:3] (rearrangement): broken N1-H4; formed N1-C2, N3-H4; ΔE 32.7 ± 0.8 kcal/mol; activation energy 90.8 ± 0.8 kcal/mol


NC(=O)[CH:3](C=[CH2:4])[NH:2]C=[CH2:1] → NC(=O)/[CH:3]=C\[CH2:4][CH2:1]C=[NH:2] ([3,3] sigmatropic shift): broken N2-C3; formed C1-C4; ΔE -9.4 ± 0.6 kcal/mol; activation energy 43.5 ± 0.7 kcal/mol

C=CC(N[CH:2]=[CH2:1])C(=O)[NH2:3] → C=C[C@H]1N[C@H:2]([CH3:1])[NH:3]C1=O (rearrangement): broken N3-H4; formed C1-H4, C2-N3; ΔE -10.3 ± 0.6 kcal/mol; activation energy 47.2 ± 0.6 kcal/mol

C=CNC(C=C)C([NH2:1])=[O:2] → C=CNC(C=C)C(=[NH:1])[OH:2] ([1,3] hydrogen shift): broken N1-H3; formed O2-H3; ΔE 16.1 ± 0.6 kcal/mol; activation energy 51.0 ± 0.6 kcal/mol

C=C[NH:1]C(C(N)=O)[CH:2]=[CH2:3] → C=C[N:1]1[C@H](C(N)=O)[C@H:2]1[CH3:3] (rearrangement): broken N1-H4; formed N1-C2, C3-H4; ΔE 7.7 ± 0.6 kcal/mol; activation energy 78.0 ± 2.1 kcal/mol

C=CNC(C(=O)[NH2:3])[CH:1]=[CH2:2] → C=CNC1C(=O)[NH:3][CH2:2][CH2:1]1 (rearrangement): broken N3-H4; formed C1-H4, C2-N3; ΔE -13.9 ± 0.6 kcal/mol; activation energy 87.6 ± 0.6 kcal/mol

C=CN[CH:1](C=C)[C:2](=O)[NH2:3] → C=CN[CH2:1]C=C.O=[C:2]=[NH:3] (loss of isocyanic acid): broken C1-C2, N3-H4; formed C1-H4; ΔE 18.1 ± 0.6 kcal/mol; activation energy 99.6 ± 0.7 kcal/mol


COC/[CH:1]=C/[NH:2][CH:3](N)C=[CH2:4] → COC[CH:1](C=[NH:2])[CH2:4]/C=[CH:3]\N ([3,3] sigmatropic shift): broken N2-C3; formed C1-C4; ΔE -9.8 ± 0.7 kcal/mol; activation energy 36.9 ± 0.7 kcal/mol

COC/[CH:1]=C/[NH:2][CH:3](N)C=[CH2:4] → COC[CH:1](C=[NH:2])[CH2:4]/C=[CH:3]/N ([3,3] sigmatropic shift): broken N2-C3; formed C1-C4; ΔE -8.3 ± 0.7 kcal/mol; activation energy 39.3 ± 0.7 kcal/mol

COC/[CH:1]=C/[NH:2]C(N)[CH:3]=[CH2:4] → COC[C@@H:1]1C=[N:2][C@H](N)[C@@H:3]1[CH3:4] (rearrangement): broken N2-H5; formed C1-C3, C4-H5; ΔE -23.4 ± 0.7 kcal/mol; activation energy 73.2 ± 0.7 kcal/mol